Ring closure (ring of 4): 6 computed examples (gas phase, electronic energies; closed-shell steps only; ±0.6 kcal/mol)

(reaction energy; kcal/mol)
C=C(N=N)C(C)C=O>>CC(C=O)C1=NNC1  7
C=C/C(=C/CC)OCC=S>>CCC1CC=C1OCC=S  5
C=C(CC)C(=C)OC(C)(C)N>>CCC1=C(OC(C)(C)N)CC1  7
C/C=C/C(CC)=N/C>>CCC1=CC(C)N1C  16
C=C(C)C(=O)CCC(=O)F>>CC1=C(CCC(=O)F)OC1  28
ClC#CC1NS1>>ClC1=[C-]C2S[NH+]12  61